Loss of formaldehyde, calculated (electronic energies, gas phase; products apart; closed-shell steps only; ±2 kJ/mol)

reaction energy, barrier in kJ/mol
C=C=NC(OC)C(C)C>>C=C/N=C/C(C)C.C=O  25  187
C=C(C)CC(C=O)C1CC1>>C=C(C)/C=C/C1CC1.C=O  108  293
NCCCC=O>>C=CCN.C=O  137  333
CP(C)CC(C=O)CCl>>C=O.CP(C)/C=C/CCl  125  336
CC(C=O)CC#N>>C=CCC#N.C=O  139  342